Calculated reactions (gas phase, electronic energies; relative to separate molecules; closed-shell steps only; ±0.7 kcal/mol)

reaction, barrier (kcal/mol)
CC(N)(NC=O)C(=S)C=O>>C/C(N)=C(/C=O)SOC=N  28.2
CC(N)(NC=O)C(=S)C=O>>C[C@]1([NH3+])N=CO[C@]1([S-])C=O  40.9
CC(N)(NC=O)C(=S)C=O>>C[C@]1(N)N=CO[C@@]1(S)C=O  47.9
CC(N)(NC=O)C(=S)C=O>>CC(=N)NC=O.OC=C=S  48.9
CC(N)(NC=O)C(=S)C=O>>CC(N)(/N=C/O)C(=S)C=O  51.5
CC(N)(NC=O)C(=S)C=O>>CC1(N)NC2OC3[C-]1[S+]3O2  57.4
NC1CCCCC1>>[NH3+]C1[CH-]CCCC1  75.7
NC1CCCCC1>>C1=CCCCC1.N  78.7
NC1CCCCC1>>CCCCCC=N  103.0
NC1CCCCC1>>N=C1CCCCC1.[H][H]  106.7
NC1CCCCC1>>NCC1CCCC1  118.8
NC1CCCCC1>>C1C[C@@H]2CC[C@H]1N2.[H][H]  121.4
N#C[C@@H]1CC[C@H](CCl)CC1>>C=C1CCC(C#N)CC1.Cl  66.0
N#C[C@@H]1CC[C@H](CCl)CC1>>C=CC(CCl)CCC=C=N  84.7
N#C[C@@H]1CC[C@H](CCl)CC1>>ClC[C@H]1CC[C@H]2[C]N[C@@H]1C2  93.3
N#C[C@@H]1CC[C@H](CCl)CC1>>N=C1[C@H]2CC[C@@H](CCl)[C@@H]1C2  108.2
CC#C[C@@H]1CC[C@@H](C#N)CC1>>C=CC(C#CC)CCC=C=N  86.0
CC#C[C@@H]1CC[C@@H](C#N)CC1>>C/C=C1\[C@H]2CC[C@H](C#N)[C@@H]1C2  106.7
CC#C[C@@H]1CC[C@@H](C#N)CC1>>C#CC.N#CC1CC=CCC1  109.1
CN=C=CC=O.O/N=C\CCl>>C/N=C(\C=C/O)O/N=C\CCl  13.7
CN=C=CC=O.O/N=C\CCl>>C/N=C(/C=C\O)C(\CCl)=N\O  37.0
CN=C=CC=O.O/N=C\CCl>>CN=C=CCOC(CCl)N=O  57.7
c1ccc(OC2CCCCC2)cc1>>C1=CCCCC1.O=C1C=CC=CC1  60.4